Isomers, calculated energies in kJ/mol (gas phase, electronic energies; best shapes found)

isomer,energy
CC1=C(SCN)C(F)C=C1,0
CC1=C(F)C(SCN)C=C1,1 ± 3
CC1=CC=CC1(F)SCN,5 ± 3
CC1(F)C=CC=C1SCN,5 ± 3
CC1(SCN)C=CC=C1F,7 ± 3

isomer,energy
SCCC1CO[SiH2]C1,0
CO[SiH2]CC1CCS1,61 ± 2
CO[SiH2]/C=C/CCS,67 ± 2

isomer,energy
C/C=C/C(=C=S)/C(C)=N\C,0
C/C=C/SC#C/C(C)=N\C,57 ± 3
C=NC(C)=C=CS/C=C/C,75 ± 3
C=N/C(C)=C/[C]S/C=C/C,165 ± 3

isomer,energy
Nc1ccc(CCN=C=O)cc1,0
Nc1ccc(C2CNC2=O)cc1,38 ± 4
Nc1ccc(C2CN=C2O)cc1,103 ± 4
Nc1ccc(C2CN2C=O)cc1,118 ± 4

isomer,energy
CC(C)=CNC(=O)/C=C\C#N,0
C=C(C)[C@@H]1NC(=O)[C@H]1CC#N,11 ± 3
C=C(C)[C@@H]1N=C(O)[C@H]1CC#N,79 ± 3

isomer,energy
SC1=CC(S)CC1,0
CCC1CC(=S)S1,8 ± 2
CC/C=C\C(=S)S,42 ± 2
CC[C@@H]1S[C@@H]1C=S,54 ± 2
CCC1C=C(S)S1,68 ± 2
CCC(S)C=C=S,81 ± 2
CCC(S)C#CS,138 ± 2
CCC([S-])CC#[S+],241 ± 9